Calculated barriers (gas phase, electronic energies; closed-shell steps only; ±3 kJ/mol)

CC1(NN)CNNCC1=S
  C=C(S)C(C)(CN=N)NN   Ea = 167 kJ/mol
  C[C@]1(NN)C[NH+]=NC[C@H]1[S-]   Ea = 251 kJ/mol  (hydrogen shift)
  N/N=C1\CNNCC(S)C1   Ea = 295 kJ/mol
  C[C@]1(NN)[C@H]2N[NH2+]C[C@]21[S-]   Ea = 302 kJ/mol
  C/C(=C/NNCC=S)NN   Ea = 311 kJ/mol

C=C1NC[C@H](C)[C@H](F)C1=O
  CC1=NC[C@H](C)[C@H](F)C1=O   Ea = 262 kJ/mol  ([1,3] hydrogen shift)
  C=CCNC(=C)/C(O)=C/F   Ea = 279 kJ/mol
  CC(=C=O)NC/C(C)=C\F   Ea = 306 kJ/mol
  C=C=NCC(C)CF.[C-]#[O+]   Ea = 409 kJ/mol  (loss of carbon monoxide)
  O=C[C@@H](F)[C@H]1CC[C]NC1   Ea = 558 kJ/mol

NC(Cl)=C=NO/C=C1/CC1[SiH3]
  N#CC(=[NH2+])Cl.[O-]/C=C1/CC1[SiH3]   Ea = 30 kJ/mol  (dissociation)
  Cl.N=C=C=NO/C=C1/CC1[SiH3]   Ea = 181 kJ/mol  (loss of hydrogen chloride)